Calculated relative energies of isomers, kJ/mol (gas phase, no zero-point energy; best shapes found; machine-learned potential)

isomer,energy
COC1CB(CN)O1,0
COC(=O)CBCN,50 ± 2
CO/C(O)=C/BCN,102 ± 2

---

isomer,energy
C=CC1=C(C)OCO1,0
C=C1CC=C1OCO,82 ± 1
C=C=C(C=C)OCO,109 ± 1
C#C/C(=C\C)OCO,118 ± 1

---

isomer,energy
CO[C@@]1(C)S[C@H]1C,0
C=CC(C)(S)OC,31 ± 2
C=CC(CS)OC,41 ± 2

---

isomer,energy
CC(=O)C1=NOC(O)C1,0
C[C@@H]1OC(=O)C[C@H]1N=O,40 ± 3
CC1=C(N=O)CC(O)O1,90 ± 3
CC(=O)C(CC=O)N=O,117 ± 3
C[C@@]1(O)OC=C[C@@H]1N=O,131 ± 3
C=C1O[C@@H](O)C[C@@H]1N=O,133 ± 3

---

isomer,energy
C/C(N)=C(/[S-])C#[O+],0
NC1=C(C=O)SC1,5 ± 2
C=C(N)C(=S)C=O,15 ± 2
CC(=N)C(=S)C=O,20 ± 2
[NH2+]=C1COC=C1[S-],31 ± 2

---

isomer,energy
N#C/C(CC(F)(F)F)=N/O,0
N#C/C(CC(F)(F)F)=[NH+]\[O-],48 ± 3
N#CC(CC(F)(F)F)N=O,76 ± 3

---

isomer,energy
CBC(=O)O,0
CC1(O)BO1,33 ± 1
C=[BH-]OC=[OH+],122 ± 1
C=[BH-]C(O)=[OH+],131 ± 2

---

isomer,energy
C=C(C#CC(C)(C)C)N=O,0
C=C(C)CC#CC(C)N=O,21 ± 3
CC(=C=C1CC1(C)C)N=O,51 ± 3

---

isomer,energy
C/C=N/O[Si](C)(C)C,0
C/C(=N/O)[Si](C)(C)C,98 ± 2
C/C(=[NH+]\[O-])[Si](C)(C)C,127 ± 2
CC(N=O)[Si](C)(C)C,160 ± 2

---

isomer,energy
C=C/C(Cl)=C(\N=O)SC,0
CSC1=C(Cl)C(N=O)C1,5 ± 3
CSC1(N=O)CC=C1Cl,22 ± 3
CS[C@@]12C=C[C@]1(Cl)N2O,122 ± 3